Easiest reactions found, calculated (electronic energies, gas phase; reactants and products apart; closed-shell steps only; machine-learned potential, ±0.4 kcal/mol)

reaction, reaction energy, barrier (kcal/mol)
COCS.NN>>COCNN.S  -3.2  54.7
COCS.NN>>CO.NNCS  -5.4  79.3